Calculated reactions and barriers (electronic energies, gas phase; products apart; ±0.6 kcal/mol)

CC[C@:1]([C@H](Cl)Br)([OH:2])[O:3]C>>CC[C:1](C(Cl)Br)=[O:2].C[OH:3]
broken C1–O3, O2–H4; formed O3–H4
activation energy 43.9 kcal/mol, ΔE = 10.6 kcal/mol

CC[C@@:1](OC)([OH:2])[C@H:3](Cl)Br>>CC[C:1](OC)=[O:2].Cl[CH2:3]Br
broken C1–C3, O2–H4; formed C3–H4
activation energy 70.5 kcal/mol, ΔE = -3.8 kcal/mol